Calculated barriers (electronic energies, gas phase; relative to separate molecules; closed-shell steps only)

Reactions of C=C1CC1CN.S=c1occn1Cl
→ NCC1=C(CC2CN(Cl)C(=S)O2)C1: barrier 160 ± 4 kJ/mol  (addition)
→ NC[C@H]1C=C1C[C@H]1CN(Cl)C(=S)O1: barrier 177 ± 4 kJ/mol  (addition)
→ C=C1C[C@H]1CN[C@@H]1COC(=S)N1Cl: barrier 196 ± 4 kJ/mol  (addition)
→ NC[C@H]1C=C1C[C@@]1(S)OC=CN1Cl: barrier 205 ± 4 kJ/mol  (addition)

---

Reactions of OCC(CO)C1=CNCC1
→ C=O.OC/C=C1/CCNC1: barrier 220 ± 3 kJ/mol  (loss of formaldehyde)
→ OC[C@H]1CO[C@@H]2NCC[C@@H]12: barrier 243 ± 3 kJ/mol
→ OCC(CO)C1C=[NH+][CH-]C1: barrier 270 ± 3 kJ/mol  (hydrogen shift)
→ C=CC1=CNCC1.C=O.O: barrier 283 ± 3 kJ/mol
→ C=C(CO)C1=CNCC1.O: barrier 292 ± 3 kJ/mol  (loss of water)
→ OC[C@H]1CO[C@]12CCNC2: barrier 313 ± 3 kJ/mol
→ OCC(CO)[C@H]1[C@H]2CN[C@H]21: barrier 346 ± 9 kJ/mol
→ OCCC(O)C1=CNCC1: barrier 551 ± 4 kJ/mol

---

Reactions of C=CC(=C)C(=O)NC(=C)C
→ C=CC1=C([O-])[NH+]=C(C)CC1: barrier 175 ± 3 kJ/mol  (ring closure (ring of 6))
→ C=CC(=C)C(=O)N=C(C)C: barrier 287 ± 3 kJ/mol  ([1,3] hydrogen shift)
→ C=CC(=C)C1NC(=C)CO1: barrier 401 ± 3 kJ/mol

---

Reactions of O=C(O)CC1=[O+]C([N+](=O)[O-])C=C1
→ O=[N+]([O-])[C@H]1C=C[C@@]2(C[O+]=CO2)O1: barrier 420 ± 4 kJ/mol